Lowest calculated barriers found (gas phase, electronic energies; reactants and products apart; closed-shell steps only; machine-learned potential)

From C1=NC=NCN1.CN(C)OCF

| product | barrier (kJ/mol) | reaction energy (kJ/mol) |
|---|---|---|
| CN(C)O[C@@H](F)[C@H]1N=CNCN1 | 252 ± 4 | -72 ± 4 |

From C#CC1CCC1.C1=NN[SiH2]C1

| product | barrier (kJ/mol) | reaction energy (kJ/mol) |
|---|---|---|
| C=C(C1CCC1)N1C=C[SiH2]N1 | 172 ± 3 | -116 ± 3 |

From C=C(C)C(=O)C(=N)F

| product | barrier (kJ/mol) | reaction energy (kJ/mol) |
|---|---|---|
| C=C(C)C1(O)N=C1F | 208 ± 9 | 153 ± 2 |
| CC1=C(C(=N)F)OC1 | 214 ± 2 | 90 ± 2 |
| C=C(C)C(=O)C#N.F | 231 ± 2 | 12 ± 2 |
| CC1=C([O-])C(F)=[NH+]C1 | 237 ± 2 | 67 ± 2 |
| C=C(C)C(=O)N[C]F | 257 ± 2 | 110 ± 2 |
| CC1CN=C(F)C1=O | 387 ± 2 | -48 ± 2 |

From OB1NC1F

| product | barrier (kJ/mol) | reaction energy (kJ/mol) |
|---|---|---|
| N=CB(O)F | 122 ± 2 | -207 ± 2 |
| F.OB1C=N1 | 226 ± 2 | 66 ± 1 |
| O=BNCF | 233 ± 1 | -121 ± 2 |
| NC(F)B=O | 261 ± 2 | -48 ± 2 |
| N=C(F)BO | 280 ± 1 | -33 ± 2 |